Isomers, calculated energies in kJ/mol (electronic energies, gas phase; best shapes found; from a machine-learned potential)

isomer,energy
ClC1=NN2S[C@@H]3C[C@H]1[C@H]2C3,0
S=NN/C(Cl)=C1\C=CCC1,77 ± 3
ClC1=NNSC2CC=C1C2,97 ± 3
ClC1=C2CCC(C2)SN=N1,107 ± 3
[S-][C@@H]1CCC2=C(Cl)N=[NH+][C@@H]21,141 ± 9